Computed reactions, easiest found (gas phase, electronic energies; products apart; machine-learned potential, ±0.02 eV)

reaction, barrier, reaction energy (eV)
O=C1CON(Cl)C1>>Cl.O=C1C=NOC1  1.57  -0.82
O=C1CON(Cl)C1>>C=NOCC(=O)Cl  1.66  -0.92
O=C1CON(Cl)C1>>C=NCl.C=O.[C-]#[O+]  1.66  -0.10
O=C1CON(Cl)C1>>O=CC1(O)CN1Cl  2.95  -0.42